Calculated reactions, lowest barriers found (electronic energies, gas phase; reactants and products apart; ±3 kJ/mol)

From COC(=O)CO.Nc1ccccc1
* COC(O)(CO)Nc1ccccc1, Ea = 161 kJ/mol, ΔE 11 kJ/mol  (addition)
* CO.O=C(CO)Nc1ccccc1, Ea = 184 kJ/mol, ΔE 10 kJ/mol
* CO[C@@](O)(CO)[C@H]1C=CC=CC1=N, Ea = 204 kJ/mol, ΔE 128 kJ/mol  (addition)
* COC(=O)COC1(N)C=CCC=C1, Ea = 245 kJ/mol, ΔE 88 kJ/mol  (addition)
* COC(=O)COC1C=C(N)C=CC1, Ea = 257 kJ/mol, ΔE 85 kJ/mol  (addition)


From F.N#Cc1ccc(CO)cc1
* N=C(F)c1ccc(CO)cc1, Ea = 193 kJ/mol, ΔE -21 kJ/mol  (addition)
* N#CC1=CCC(F)(CO)C=C1, Ea = 257 kJ/mol, ΔE 73 kJ/mol  (addition)
* N#C[C@@H]1C=CC(CO)=C[C@H]1F, Ea = 274 kJ/mol, ΔE 100 kJ/mol  (addition)
* N#CC1=C[C@@H](F)[C@H](CO)C=C1, Ea = 275 kJ/mol, ΔE 92 kJ/mol  (addition)
* N#CC1(F)C=CC(CO)=CC1, Ea = 287 kJ/mol, ΔE 108 kJ/mol  (addition)


From C=COC.NCO
* COC(C)OCN, Ea = 193 kJ/mol, ΔE -86 kJ/mol  (addition)
* COC(C)NCO, Ea = 226 kJ/mol, ΔE -90 kJ/mol  (addition)
* COCCNCO, Ea = 260 kJ/mol, ΔE -56 kJ/mol  (addition)
* C=COCN.CO, Ea = 283 kJ/mol, ΔE 4 kJ/mol
* COCCOCN, Ea = 284 kJ/mol, ΔE -33 kJ/mol  (addition)


From CC(=O)CCO.F
* CC(O)(F)CCO, Ea = 156 kJ/mol, ΔE -34 kJ/mol  (addition)
* C.O=C(F)CCO, Ea = 266 kJ/mol, ΔE -20 kJ/mol
* CC(=O)CCF.O, Ea = 284 kJ/mol, ΔE 7 kJ/mol


From CC(=O)O.OCC(F)F
* CC(O)(O)OCC(F)F, Ea = 168 kJ/mol, ΔE 8 kJ/mol  (addition)
* CC(=O)OCC(F)F.O, Ea = 173 kJ/mol, ΔE -6 kJ/mol
* CC(O)(O)C(O)C(F)F, Ea = 342 kJ/mol, ΔE 1 kJ/mol  (addition)
* CC(O)(O)C(F)(F)CO, Ea = 350 kJ/mol, ΔE -2 kJ/mol  (addition)


From CO.OCOC(F)(F)F
* C=O.CO.OC(F)(F)F, Ea = 141 kJ/mol, ΔE 60 kJ/mol  (loss of formaldehyde)
* COC(F)(F)OCO.F, Ea = 264 kJ/mol, ΔE -26 kJ/mol
* COCOC(F)(F)F.O, Ea = 300 kJ/mol, ΔE -14 kJ/mol


From C1=CCC=C1.OCc1cccs1
* OC[C@@]12C=C[C@@H](S1)[C@H]1CC=C[C@H]12, Ea = 121 kJ/mol, ΔE -36 kJ/mol  ([4+2] cycloaddition)
* OC[C@@]12SC=C[C@@H]1[C@H]1C=C[C@@H]2C1, Ea = 121 kJ/mol, ΔE -55 kJ/mol  ([4+2] cycloaddition)
* OCC1=CC(C2C=CC=C2)CS1, Ea = 153 kJ/mol, ΔE -18 kJ/mol  (addition)
* C1=CCC(OCc2cccs2)C1, Ea = 236 kJ/mol, ΔE -53 kJ/mol  (addition)


From C=C(C)C(=O)C(=C)CC(C)=S
* C=C(C)C1=C2CSC(C)(C2)O1, Ea = 148 kJ/mol, ΔE 110 kJ/mol
* C=C1CC(=C)C(=O)C(C)CS1, Ea = 160 kJ/mol, ΔE -42 kJ/mol
* C=C(C)C(=O)C(=C)/C=C(\C)S, Ea = 230 kJ/mol, ΔE 10 kJ/mol  ([1,3] hydrogen shift)